Easiest reactions found, calculated (electronic energies, gas phase; reactants and products apart; closed-shell steps only)

reaction, barrier, reaction energy (kcal/mol)
CC(N)(BS)OC(=O)Cl>>CC(=N)BS.O=C(O)Cl  16 ± 1  +18 ± 1
CC(N)(BS)OC(=O)Cl>>C=C(N)BS.O=C(O)Cl  28 ± 1  +17 ± 1
C#CN=C=O.O=C=C=CN=S>>N#C/C=C1\C=NSC1=O.[C-]#[O+]  66 ± 2  -112 ± 2